Partners for C#CCC#C: lowest calculated barriers found (gas phase, electronic energies; relative to separate molecules; ±0.4 kcal/mol)

ozone: C#CCC1=COOO1, barrier 7.3 kcal/mol, ΔE -64.7 kcal/mol
isoprene: C#CCC1=CCC=C(C)C1, barrier 25.0 kcal/mol, ΔE -62.4 kcal/mol
1-methoxybutadiene: C#CCC1=CC(OC)C=CC1, barrier 27.3 kcal/mol, ΔE -58.3 kcal/mol
hydrogen chloride: C#CCC(=C)Cl, barrier 41.0 kcal/mol, ΔE -33.5 kcal/mol
hydrogen sulfide: C#CCC(=C)S, barrier 52.0 kcal/mol, ΔE -36.7 kcal/mol